[3,3] sigmatropic shift, calculated (electronic energies, gas phase; closed-shell steps only; machine-learned potential)

(barrier, reaction energy; eV)
C=C(CS)ON(Cl)C(=C)OC>>CO/C(CCC(=O)CS)=N\Cl  0.62 ± 0.03  -2.85 ± 0.03
N=C(N)ON1OCC=C1Br>>NC(=O)NC1CON=C1Br  0.66 ± 0.03  -2.63 ± 0.03
C=C(C)CSC1=CC1C>>C=C(C)C[C@@H]1C(=S)[C@H]1C  1.06 ± 0.03  -0.71 ± 0.03
CC(=S)SC/C=C/[SiH3]>>C=CC([SiH3])SC(C)=S  1.24 ± 0.03  0.07 ± 0.02
C=CCC(C[SiH3])N=C>>C=CCC/N=C/C[SiH3]  1.35 ± 0.02  -0.19 ± 0.02
C=CC(C)NC(C)=C=C(C)C>>C/C=C\CC(C(C)=N)=C(C)C  1.65 ± 0.03  -0.90 ± 0.03
BC#CSC1=C=CCCO1>>BC(=C=S)C1C#COCC1  1.73 ± 0.03  0.52 ± 0.03
C=C[C@@H]1C=CC2=CC=C[C@@H]21>>C1=CC2C=C1/C=C\C=C\C2  1.81 ± 0.02  1.33 ± 0.02
C=C[C@@](C)(N)[C@H](CC)C(=O)F>>CC/C=C(\F)OC/C=C(/C)N  1.90 ± 0.03  1.05 ± 0.03
C=C(O)O[SiH](C)/C(F)=C/C>>C/[SiH]=C(\F)C(C)CC(=O)O  2.06 ± 0.03  1.33 ± 0.03
C=C1C=NCN1C>>C=NC1C/C1=N\C  2.97 ± 0.09  1.77 ± 0.02
CN(CC=O)C(O)=S>>C=COS/C(O)=N\C  3.05 ± 0.03  1.65 ± 0.02